Calculated relative energies of isomers, kJ/mol (electronic energies, gas phase; best shapes found)

| isomer | energy |
|---|---|
| CO[PH]1=NC(C)=CCO1 | 0 |
| CON1POCC=C1C | 235 ± 3 |
| C=C/C(C)=[N+](/OC)P[O-] | 304 ± 3 |

| isomer | energy |
|---|---|
| C[C@@]1(O)CC[C@@H]([Si](C)(C)C)O1 | 0 |
| C[C@@]1(O)CC[C@H]([Si](C)(C)C)O1 | 0 |
| CC(=O)CCC(O)[Si](C)(C)C | 24 ± 3 |

| isomer | energy |
|---|---|
| CSCC1CCCO1 | 0 |
| C=CCC(O)CSC | 29 ± 2 |
| CSC[C@@H]1C[C@@H](C)O1 | 57 ± 2 |

| isomer | energy |
|---|---|
| C=C1OC2=C(S1)C(=S)OC2N | 0 |
| C#COC(C(N)=O)C(S)=C=S | 177 ± 3 |
| C#CO[C@@H]1C(=S)C(=S)O[C@H]1N | 200 ± 3 |
| S=C1O[C@H]2NC[C]O[C@@H]2C1=S | 284 ± 3 |

| isomer | energy |
|---|---|
| CC1(NC=N)CBCC1 | 0 |
| B[C@H]1C[C@](C)(NC=N)C1 | 125 ± 3 |
| BC(C)C/C(C)=N\C=N | 131 ± 3 |

| isomer | energy |
|---|---|
| NC(=O)CC(N)O | 0 |
| N=C(O)CC(N)O | 58 ± 2 |
| N/C(O)=C\C(N)O | 104 ± 2 |
| N[C@@H]1C[C@@](N)(O)O1 | 110 ± 2 |

| isomer | energy |
|---|---|
| CS/N=C(\S)C#N | 0 |
| CS/C(C#N)=N\S | 8 ± 2 |
| CS/C(C#N)=[NH+]\[S-] | 26 ± 2 |

| isomer | energy |
|---|---|
| C=CO/C=C(\C)C=O | 0 |
| CC1=COC1CC=O | 51 ± 1 |
| C=C1[C@@H]2O[C@H](C)[C@H]1O2 | 93 ± 1 |
| C=COC1OC=C1C | 115 ± 1 |

| isomer | energy |
|---|---|
| C=CC1=C(C)C1=S | 0 |
| CC(C=S)=C1C=C1 | 72 ± 2 |
| CC(=C=S)C1=CC1 | 85 ± 2 |
| CC1=C=CCC1=S | 92 ± 9 |

| isomer | energy |
|---|---|
| C=C[C@@H]1N[C@@H](C)[C@@H]1N | 0 |
| C=C=C[C@@H](N)[C@H](C)N | 14 ± 2 |
| C=C1[CH-][C@@H](N)[C@H](C)[NH2+]1 | 106 ± 2 |